Computed reactant, transition state and product (gas phase, no zero-point energy; from a machine-learned potential, ±0.5 kcal/mol)

C#C/C=C(\N)C(C)C → C=C=CC(=N)C(C)C ([1,5] hydrogen shift)

Start (Å)
C 0.70 2.44 -2.90
C 0.30 1.94 -1.87
C -0.13 1.29 -0.68
C 0.48 0.17 -0.23
N 1.59 -0.34 -0.85
C 0.03 -0.59 0.99
C -0.93 0.19 1.88
C -0.61 -1.92 0.57
H 1.03 2.91 -3.79
H -0.96 1.72 -0.13
H 1.77 -0.00 -1.79
H 1.75 -1.33 -0.74
H 0.93 -0.81 1.56
H -1.16 -0.39 2.77
H -1.87 0.39 1.37
H -0.50 1.14 2.19
H -1.52 -1.73 -0.01
H 0.05 -2.53 -0.03
H -0.88 -2.50 1.46

Saddle point (Å), 44 kcal/mol above the start
C 0.90 1.62 -2.75
C 0.05 1.88 -1.82
C -0.34 1.39 -0.62
C 0.50 0.31 -0.21
N 1.52 -0.05 -0.94
C 0.06 -0.56 0.96
C -0.79 0.17 1.98
C -0.66 -1.81 0.45
H 1.64 2.20 -3.27
H -1.32 1.52 -0.19
H 1.23 0.49 -2.28
H 1.90 -0.96 -0.69
H 0.98 -0.88 1.46
H -0.92 -0.45 2.87
H -1.79 0.39 1.59
H -0.34 1.12 2.29
H -1.58 -1.52 -0.07
H -0.05 -2.37 -0.26
H -0.92 -2.46 1.27

Product (Å), 4 kcal/mol from the start
C 0.48 1.59 -3.34
C 0.14 1.16 -2.15
C -0.20 0.72 -0.97
C 0.75 0.05 -0.04
N 2.00 0.12 -0.29
C 0.14 -0.66 1.15
C -0.53 0.33 2.10
C -0.83 -1.75 0.71
H 0.85 2.59 -3.47
H -1.23 0.83 -0.65
H 0.40 0.94 -4.20
H 2.52 -0.40 0.42
H 0.97 -1.13 1.68
H -0.89 -0.20 2.99
H -1.40 0.80 1.63
H 0.15 1.11 2.41
H -1.69 -1.33 0.19
H -0.35 -2.46 0.04
H -1.21 -2.29 1.58

Changing bonds at start, saddle and product (Å; atoms numbered as listed): N5–H11 1.01, 1.48, 4.30; C1–H11 2.89, 1.27, 1.08


CC[C@@]1(S)O[C@H]1C → CCC(=S)C(C)O

Start (Å)
C 1.85 1.27 0.73
C 0.62 0.41 0.99
C -0.40 0.53 -0.11
S -1.28 2.10 -0.02
O 0.03 0.13 -1.41
C -1.03 -0.62 -0.78
C -0.75 -2.06 -0.47
H 2.57 1.16 1.53
H 2.31 0.98 -0.21
H 1.58 2.33 0.65
H 0.92 -0.63 1.09
H 0.14 0.69 1.93
H -1.93 1.94 -1.18
H -2.01 -0.43 -1.22
H -0.87 -2.65 -1.38
H 0.27 -2.19 -0.11
H -1.44 -2.43 0.28

Saddle point (Å), 33 kcal/mol above the start
C 1.75 1.34 0.80
C 0.60 0.37 1.04
C -0.54 0.55 0.08
S -1.35 2.10 -0.12
O -0.21 0.25 -1.47
C -1.15 -0.55 -0.66
C -0.75 -1.99 -0.55
H 2.53 1.19 1.54
H 2.18 1.18 -0.19
H 1.40 2.36 0.85
H 0.96 -0.66 1.01
H 0.18 0.53 2.03
H -0.84 1.31 -1.50
H -2.18 -0.37 -0.96
H -1.00 -2.51 -1.47
H 0.31 -2.10 -0.36
H -1.31 -2.46 0.26

Product (Å), -13 kcal/mol from the start
C 1.64 1.60 0.56
C 0.76 0.42 0.99
C -0.61 0.51 0.37
S -1.74 1.55 0.88
O 0.22 -0.52 -1.67
C -0.89 -0.44 -0.78
C -1.15 -1.84 -0.27
H 2.61 1.53 1.04
H 1.80 1.59 -0.52
H 1.17 2.54 0.84
H 1.24 -0.51 0.71
H 0.64 0.44 2.07
H 0.28 0.30 -2.15
H -1.78 -0.08 -1.31
H -1.35 -2.50 -1.11
H -0.27 -2.22 0.26
H -1.99 -1.85 0.41

Changing bonds at start, saddle and product (Å; atoms numbered as listed): C3–O5 1.42, 1.61, 2.42; S4–H13 1.34, 1.67, 3.85; O5–H13 2.67, 1.24, 0.96